Calculated reaction energies (gas phase, electronic energies; products in contact; ±0.5 kcal/mol)

CP(C)C[OH2+]
- O.[CH2+]P(C)C: reaction energy -19 kcal/mol

O=CC[OH2+]
- CC#[O+].O: reaction energy -22 kcal/mol
- C1=[O+]C1.O: reaction energy 39 kcal/mol
- O/C=C/[OH2+]: reaction energy 15 kcal/mol
- O=CC=[OH+].[H][H]: reaction energy 41 kcal/mol

CCC[OH2+]
- C[CH+]C.O: reaction energy 10 kcal/mol
- CCC=[OH+].[H][H]: reaction energy 21 kcal/mol

[OH2+]COc1ccccc1
- OC/[O+]=C1\C=CC=CC1: reaction energy -10 kcal/mol

[OH2+]CBr
- Br.C=[OH+]: reaction energy 5 kcal/mol
- [H][H].[OH+]=CBr: reaction energy 24 kcal/mol

[OH2+]Cc1ccccc1
- OCC1C=C[CH+]C=C1: reaction energy 12 kcal/mol